Computed reactant, transition state and product (gas phase, no zero-point energy; ±0.6 kcal/mol)

CSC#CC#C[C@@H]1C[C@@]1(C)Cl → C=C(Cl)CC=C=CC#CSC

20
reactant, positions in Å
C -2.40 -2.87 -3.73
S -3.45 -2.31 -2.37
C -2.27 -1.72 -1.33
C -1.43 -1.29 -0.56
C -0.48 -0.80 0.29
C 0.37 -0.35 1.03
C 1.37 0.21 1.89
C 1.00 1.30 2.89
C 1.81 1.64 1.69
C 1.23 2.47 0.58
Cl 3.52 1.94 1.96
H -1.73 -3.65 -3.39
H -1.84 -2.04 -4.14
H -3.08 -3.27 -4.48
H 2.15 -0.47 2.21
H -0.03 1.63 2.90
H 1.50 1.26 3.84
H 0.17 2.23 0.46
H 1.74 2.27 -0.36
H 1.33 3.53 0.82

20
transition state, 44.4 kcal/mol above the reactant
C -2.00 -2.11 -4.04
S -3.01 -1.46 -2.68
C -1.81 -1.09 -1.57
C -0.97 -0.85 -0.72
C 0.03 -0.51 0.18
C 0.57 -0.81 1.30
C 1.26 -0.36 2.35
C 0.82 0.91 3.04
C 1.42 1.68 1.92
C 0.73 2.00 0.73
Cl 3.12 2.01 2.01
H -1.48 -3.00 -3.71
H -1.30 -1.36 -4.39
H -2.70 -2.36 -4.84
H 2.25 -0.73 2.57
H -0.26 1.02 3.08
H 1.28 1.08 4.00
H -0.32 2.23 0.85
H 0.55 0.81 0.11
H 1.26 2.62 0.02

20
product, 0.8 kcal/mol relative to the reactant
C -1.79 -2.11 -4.17
S -2.50 -1.33 -2.70
C -1.12 -1.18 -1.76
C -0.16 -1.05 -1.02
C 0.97 -0.89 -0.18
C 0.88 -0.71 1.12
C 0.81 -0.45 2.40
C 0.67 0.95 2.97
C 0.96 2.03 1.97
C 0.06 2.83 1.42
Cl 2.63 2.17 1.54
H -1.32 -3.05 -3.91
H -1.08 -1.44 -4.65
H -2.63 -2.29 -4.85
H 0.82 -1.27 3.11
H -0.35 1.08 3.34
H 1.34 1.05 3.82
H -0.99 2.73 1.69
H 1.95 -0.91 -0.64
H 0.33 3.58 0.70

Bond lengths, start to saddle to product (Å; atoms in order): C7-C9 1.51, 2.10, 2.52; C10-H19 1.09, 1.35, 4.67; C5-H19 3.85, 1.43, 1.08


C=CC[C@@H]1CC[C@H](C=O)C1=O → O=C1[C@@H]2C=CC[C@@H](O)[C@H]1CC2

23
reactant, positions in Å
O -0.65 1.64 -1.38
C -0.51 1.01 -0.36
C -1.68 0.56 0.54
C -1.03 0.01 1.81
C 0.41 0.55 1.77
C 0.79 0.56 0.29
C -2.53 -0.42 -0.24
O -2.71 -1.57 0.09
C 1.15 -0.85 -0.20
C 1.71 -0.96 -1.58
C 1.90 0.04 -2.45
H -2.29 1.45 0.71
H -1.04 -1.08 1.78
H -1.56 0.32 2.71
H 1.10 -0.05 2.37
H 0.44 1.57 2.16
H 1.59 1.25 0.05
H -2.98 -0.01 -1.16
H 1.89 -1.26 0.51
H 0.28 -1.51 -0.11
H 1.98 -1.97 -1.88
H 2.32 -0.16 -3.42
H 1.62 1.06 -2.22

23
transition state, 51.0 kcal/mol above the reactant
O 0.33 2.50 -0.59
C 0.11 1.42 -0.09
C -1.23 0.72 0.06
C -1.20 0.48 1.57
C 0.30 0.19 1.91
C 1.11 0.54 0.64
C -1.23 -0.62 -0.70
O -0.85 -1.64 -0.00
C 1.50 -0.69 -0.18
C 1.23 -0.83 -1.56
C 0.13 -0.26 -2.20
H -2.04 1.37 -0.29
H -1.84 -0.35 1.87
H -1.53 1.38 2.08
H 0.44 -0.85 2.19
H 0.62 0.81 2.75
H 2.01 1.12 0.87
H -1.99 -0.79 -1.45
H 2.40 -1.19 0.18
H 0.48 -1.46 0.04
H 1.65 -1.73 -2.01
H -0.18 -0.72 -3.13
H -0.05 0.80 -2.17

23
product, -5.0 kcal/mol relative to the reactant
O 0.37 2.52 -0.75
C 0.17 1.51 -0.13
C -1.16 0.79 0.05
C -1.11 0.44 1.53
C 0.38 0.12 1.84
C 1.20 0.72 0.67
C -1.21 -0.46 -0.90
O -1.28 -1.69 -0.20
C 1.81 -0.33 -0.22
C 1.27 -0.85 -1.32
C -0.07 -0.50 -1.92
H -1.97 1.46 -0.21
H -1.76 -0.39 1.78
H -1.42 1.31 2.11
H 0.54 -0.96 1.90
H 0.68 0.55 2.79
H 1.98 1.40 1.02
H -2.15 -0.40 -1.45
H 2.78 -0.70 0.10
H -0.39 -1.95 0.03
H 1.84 -1.61 -1.84
H -0.32 -1.26 -2.67
H -0.02 0.46 -2.45

Bond lengths, start to saddle to product (Å; atoms in order): C9-H20 1.10, 1.30, 2.74; C7-C11 4.97, 2.06, 1.53; O8-H20 3.00, 1.34, 0.96


N[C@@]12C[C@@H]1OC[C@H]2S → N[C@]12CCOC[C@H]1S2

17
reactant, positions in Å
N 0.21 -0.74 1.89
C 0.32 -0.17 0.58
C 1.68 -0.10 -0.07
C 0.56 -0.87 -0.73
O -0.14 -0.22 -1.76
C -0.46 1.08 -1.29
C -0.64 0.94 0.22
S -2.36 0.48 0.65
H -0.71 -1.13 2.02
H 0.89 -1.46 2.03
H 2.04 0.81 -0.52
H 2.44 -0.70 0.40
H 0.60 -1.94 -0.85
H -1.35 1.42 -1.80
H 0.36 1.77 -1.51
H -0.45 1.87 0.76
H -2.46 -0.45 -0.31

17
transition state, 44.2 kcal/mol above the reactant
N 0.25 -0.43 1.97
C 0.37 0.03 0.72
C 1.45 -0.41 -0.17
C 0.19 -0.95 -0.87
O -0.24 -0.05 -1.86
C -0.45 1.23 -1.24
C -0.69 1.00 0.24
S -2.25 0.09 0.48
H -0.71 -0.49 2.30
H 0.89 -1.14 2.28
H 2.00 0.33 -0.75
H 2.09 -1.16 0.27
H 0.22 -1.98 -1.21
H -1.31 1.69 -1.71
H 0.44 1.85 -1.40
H -0.67 1.93 0.81
H -1.06 -0.95 -0.13

17
product, -14.2 kcal/mol relative to the reactant
N 0.56 0.35 2.16
C -0.02 0.03 0.91
C 0.88 -0.82 0.03
C 0.23 -1.17 -1.29
O -0.41 -0.09 -1.96
C -0.48 1.15 -1.30
C -0.77 1.05 0.18
S -1.86 -0.29 0.78
H -0.06 0.92 2.71
H 0.76 -0.49 2.70
H 1.79 -0.24 -0.12
H 1.16 -1.74 0.54
H 0.98 -1.57 -1.97
H -1.26 1.72 -1.80
H 0.46 1.71 -1.40
H -0.91 2.01 0.67
H -0.53 -1.94 -1.13

Bond lengths, start to saddle to product (Å; atoms in order): C2-C4 1.50, 1.88, 2.52; S8-H17 1.34, 1.70, 2.84; C2-S8 2.76, 2.63, 1.87; C4-H17 3.08, 1.45, 1.09